Computed barriers for different R in [R]C(C)C#N (gas phase, no zero-point energy; closed-shell steps only; lowest routes found; machine-learned potential, ±0.5 kcal/mol)

R = fluoro: CC(F)C#N → [C-]#[N+]CCF

R,barrier / kcal/mol,reaction energy / kcal/mol
ethyl,110,24
fluoromethyl,114,22
methoxycarbonyl,115,20
fluoro,115,21
cyano,121,18